Computed reactions, easiest found (electronic energies, gas phase; reactants and products apart; closed-shell steps only; machine-learned potential)

Start: CC(=O)NC(F)(F)F
1. C/C(O)=N\C(F)(F)F; activation energy 173 ± 2 kJ/mol, ΔE 27 ± 2 kJ/mol
2. CC(=O)N=C(F)F.F; activation energy 261 ± 2 kJ/mol, ΔE 111 ± 2 kJ/mol
3. CC(=O)F.N=C(F)F; activation energy 266 ± 2 kJ/mol, ΔE 93 ± 2 kJ/mol
4. C=C(O)NC(F)(F)F; activation energy 290 ± 2 kJ/mol, ΔE 87 ± 2 kJ/mol
5. CC(=N)OC(F)(F)F; activation energy 329 ± 2 kJ/mol, ΔE 54 ± 2 kJ/mol
6. C.O=C=NC(F)(F)F; activation energy 350 ± 2 kJ/mol, ΔE 63 ± 2 kJ/mol


Start: CC/C(C)=C(/O)S
1. CCC(C)=C=S.O; activation energy 178 ± 2 kJ/mol, ΔE 64 ± 2 kJ/mol
2. CCC(C)C(O)=S; activation energy 189 ± 2 kJ/mol, ΔE -62 ± 2 kJ/mol
3. CCC(C)=C=O.S; activation energy 215 ± 2 kJ/mol, ΔE 65 ± 2 kJ/mol
4. C=C(CC)C(=O)S.[H][H]; activation energy 250 ± 2 kJ/mol, ΔE 77 ± 2 kJ/mol
5. C.C=C(C)C(O)=S; activation energy 253 ± 2 kJ/mol, ΔE 14 ± 2 kJ/mol


Start: CC1=CC=NC1.SC1ONCS1
1. C[C@]1(N2CS[C@H](S)O2)CC=NC1; activation energy 231 ± 4 kJ/mol, ΔE -50 ± 4 kJ/mol
2. C[C@H]1CN=C[C@@H]1N1CS[C@H](S)O1; activation energy 330 ± 4 kJ/mol, ΔE -42 ± 4 kJ/mol


Start: CC(CF)C1CC1
1. C=C(C)C1CC1.F; activation energy 268 ± 2 kJ/mol, ΔE 47 ± 2 kJ/mol
2. C=CCC(C)CF; activation energy 299 ± 9 kJ/mol, ΔE -22 ± 2 kJ/mol
3. CC(F)CC1CC1; activation energy 364 ± 2 kJ/mol, ΔE -12 ± 2 kJ/mol